Loss of methane: 6 computed examples (gas phase, electronic energies; products apart; closed-shell steps only; from a machine-learned potential, ±2 kJ/mol)

reaction energy in kJ/mol
COC(C#N)C#N | C.N#CC(=O)C#N | +30
C[SiH](C)CN | C.C[SiH]1CN1 | +114
CCSCB(C)O | C.CB1CSCO1 | +53
CCN(C)[SiH](C)O | C.C=[N+](C)[SiH](C)[O-] | +168
CC(=O)CCNC(=O)CN | C.NCC(=O)NCC=C=O | +116
CSC(C)C(C)=N | C.CSC(C)C#N | +28